Easiest reactions found, calculated (gas phase, no zero-point energy; products apart; closed-shell steps only)

C=C1[C@@H](S)CC(C)(C)[C@H]1C

| product | reaction energy (kJ/mol) | barrier (kJ/mol) | kind |
|---|---|---|---|
| C=CC(C)C(C)(C)CC=S | 88 ± 3 | 241 ± 9 |  |
| C=C1C=CC(C)(C)C1C.S | 67 ± 3 | 258 ± 9 | loss of hydrogen sulfide |
| C=C(C)CC(S)/C(C)=C\C | 71 ± 3 | 298 ± 3 |  |
| C=C(C=S)C(C)C(C)(C)C | 56 ± 3 | 312 ± 3 |  |